Easiest reactions found, calculated (gas phase, electronic energies; relative to the pair in contact; products in contact)

reaction, reaction energy, barrier (kcal/mol)
CN=[N+]=[N-].[NH2-] -> C=NN=[N-].N | -5.8 ± 0.3 | 4.7 ± 0.4
CN=[N+]=[N-].[NH2-] -> CN.[N-]=[N+]=[N-] | -54.6 ± 0.4 | 9.4 ± 0.3
CC(C)(C)CN=[N+]=[N-].[NH2-] -> CC(C)(C)/C=N/N=[N-].N | -1.5 ± 0.6 | 6.8 ± 0.7
CC(C)(C)CN=[N+]=[N-].[NH2-] -> CC(C)(C)CN.[N-]=[N+]=[N-] | -50.3 ± 0.6 | 19.2 ± 0.6
CC(C)(C)CN=[N+]=[N-].[NH2-] -> CC(C)(C)C[N-]N.N#N | -33.3 ± 0.6 | 24.1 ± 0.7
[N-]=[N+]=NCC=O.[N-]=[N+]=[N-] -> [N-]=N/N=C/C=O.[N-]=[N+]=N | 12.2 ± 0.6 | 13.3 ± 0.6
[N-]=[N+]=NCC=O.[N-]=[N+]=[N-] -> [N-]=N/N=C\C=O.[N-]=[N+]=N | 13.0 ± 0.6 | 14.5 ± 0.6
[N-]=[N+]=NCC=O.[N-]=[N+]=[N-] -> [N-]=[N+]=NCC1[N-]N=NO1 | 19.5 ± 0.6 | 21.0 ± 0.6
[N-]=[N+]=NCC=O.[N-]=[N+]=[N-] -> [N-]=[N+]=NCC1N=N[N-]O1 | 19.5 ± 0.7 | 22.0 ± 0.7
[N-]=[N+]=NCC=O.[N-]=[N+]=[N-] -> N#N.[N-]=N/N=N/CC=O | -8.2 ± 0.6 | 36.4 ± 0.8
CC(=O)OCN=[N+]=[N-].[Br-] -> CC(=O)[O-].[N-]=[N+]=NCBr | 16.9 ± 0.7 | 24.3 ± 0.7
CC(=O)OCN=[N+]=[N-].[Br-] -> C=O.CC(=O)Br.[N-]=[N+]=[N-] | 32.5 ± 0.7 | 37.8 ± 0.7
CC(=O)OCN=[N+]=[N-].[Br-] -> C=O.CBr.[C-]#[O+].[N-]=[N+]=[N-] | 44.9 ± 0.6 | 66.7 ± 0.6
CN=[N+]=[N-].[Br-] -> CBr.[N-]=[N+]=[N-] | 17.2 ± 0.4 | 26.7 ± 0.4
[Br-].[N-]=[N+]=NCCC(=O)O -> O=C(O)CCBr.[N-]=[N+]=[N-] | 17.5 ± 0.7 | 31.9 ± 0.7
[Br-].[N-]=[N+]=NCCC(=O)O -> CCN=[N+]=[N-].O=C=O.[Br-] | -7.5 ± 0.6 | 47.1 ± 0.7
[Br-].[N-]=[N+]=NCC(F)(F)F -> FC(F)(F)CBr.[N-]=[N+]=[N-] | 19.4 ± 0.7 | 37.6 ± 0.6
[Br-].[N-]=[N+]=NCC(F)(F)F -> FC(F)(F)C[N-]Br.N#N | 7.2 ± 0.6 | 38.5 ± 0.7
[Br-].[N-]=[N+]=NCC(F)(F)F -> F[C-](F)F.[N-]=[N+]=NCBr | 67.4 ± 0.8 | 71.5 ± 0.7
CC(C)CN=[N+]=[N-].[Cl-] -> CC(C)CCl.[N-]=[N+]=[N-] | 11.8 ± 0.6 | 28.5 ± 0.6
CC(C)CN=[N+]=[N-].[Cl-] -> C=C(C)C.Cl.[N-]=[N+]=[N-] | 26.3 ± 0.6 | 39.8 ± 0.6